Calculated reaction energies (gas phase, no zero-point energy; relative to separate molecules; products apart, ions in contact)

reaction, reaction energy (kJ/mol)
C[C@@H]1CC[C@](N)(F)C(=S)N1 >> C[C@@H]1CC[C@](N)(F)C(S)=N1  49 ± 3
C[C@@H]1CC[C@](N)(F)C(=S)N1 >> CC1CC=C(N)C(=S)N1.F  47 ± 3
C[C@@H]1CC[C@](N)(F)C(=S)N1 >> CC1CCC(=N)C(=S)N1.F  82 ± 3
C[C@@H]1CC[C@](N)(F)C(=S)N1 >> CC(=N)CCC(N)(F)C=S  130 ± 3
C[C@@H]1CC[C@](N)(F)C(=S)N1 >> C/C=C/CC(N)(F)C(=N)S  115 ± 3
C[C@@H]1CC[C@](N)(F)C(=S)N1 >> C/C=C/CC(N)(F)C(N)=S  63 ± 3
C[C@@H]1CC[C@](N)(F)C(=S)N1 >> CCC(C)NC(=S)C(=N)F  56 ± 3
C[C@@H]1CC[C@](N)(F)C(=S)N1 >> C/C=N\C(=S)C(N)(F)CC  112 ± 3
C=C=NSC(C)NC >> C/C=[NH+]/C.C=C=N[S-]  127 ± 2
C=C=NSC(C)NC >> CC#N.CNC(C)=S  -144 ± 2
C=C=NSC(C)NC >> C=CN=S.C=CNC  128 ± 9
CCC(CC)B(C)C >> C/C=C/CC.CBC  123 ± 2
CCC(CC)B(C)C >> CBCC(CC)CC  40 ± 2
CC(C)NCl.O=C(CO)CF >> CC(C)N(Cl)C(O)(CO)CF  -36 ± 3
C=C1CC/C1=C(\N)O >> C=C1CCC1=C=O.N  77 ± 2
C=C1CC/C1=C(\N)O >> C=C1CCC1C(N)=O  -81 ± 2
C=C1CC/C1=C(\N)O >> C=C1CCC1C(=N)O  -34 ± 2
C=C1CC/C1=C(\N)O >> C=C1CCC1=C=N.O  110 ± 2
C=C1CC/C1=C(\N)O >> C#CCC/C=C(\N)O  50 ± 2
CC(C)(O)S.NC(N)CC=S >> CC(C)(O)SC(S)CC(N)N  -97 ± 3